Isomers, calculated energies in kcal/mol (electronic energies, gas phase; best shapes found)

| isomer | energy |
|---|---|
| CS[Si@@H]1S[C@H](C)C[C@H]1C | 0 |
| CS[Si@@H]1SCCC[C@H]1C | 1 ± 1 |
| C/C=C/[C@@H](C)[Si@@H](S)SC | 15 ± 1 |
| C/C=C\[C@@H](C)[Si@@H](S)SC | 16 ± 1 |
| C[C@@H]1C[C@@H](C)[Si@H](CS)S1 | 16 ± 1 |
| C=CC[C@@H](C)[Si@@H](S)SC | 19 ± 1 |
| CS/[SiH]=C(\C)CC(C)S | 63 ± 1 |

| isomer | energy |
|---|---|
| COCC(=N)N=O | 0 |
| COCC1=NON1 | 25 ± 2 |
| COC1N/C1=[NH+]\[O-] | 26 ± 2 |